Calculated reaction energies (electronic energies, gas phase; products apart; closed-shell steps only; from a machine-learned potential, ±3 kJ/mol)

C1=CC(c2cccs2)C=CN1

| product | reaction energy (kJ/mol) |
|---|---|
| c1ccncc1.c1ccsc1 | -22 |
| C1=NC[C@@H]2[C@H]1[C@@H]2c1cccs1 | 47 |
| C1=[NH+][CH-]CC(c2cccs2)=C1 | 76 |
| C#C.N=C/C=C/c1cccs1 | 222 |
| S=CC=C=CC1C=CNC=C1 | 192 |